Computed reactions and barriers (electronic energies, gas phase; reactants and products apart; closed-shell steps only)

CC(CBr)[CH3:3].O=N[CH:1]1O[BH:2]1 → CC(CBr)[CH2:3][BH:2]O[CH2:1]N=O (two become one): broken C1–B2, C3–H4; formed C1–H4, B2–C3; activation energy 32.4 ± 0.7 kcal/mol   ΔE -36.2 ± 0.7 kcal/mol

CC(C)[CH2:3]Br.O=N[CH:1]1O[BH:2]1 → CC(C)[CH:3](Br)[BH:2]O[CH2:1]N=O (two become one): broken C1–B2, C3–H4; formed C1–H4, B2–C3; activation energy 33.5 ± 0.7 kcal/mol   ΔE -38.0 ± 0.7 kcal/mol

CC(C)[CH2:3][Br:4].O=NC1[BH:1][O:2]1 → CC(C)[CH2:3][O+:2]1C(N=O)[BH-:1]1[Br:4] (two become one): broken C3–Br4; formed B1–Br4, O2–C3; activation energy 41.1 ± 0.7 kcal/mol   ΔE -17.4 ± 0.7 kcal/mol

CCC1=C(C)CC[CH2:1]C1=[S:2] → CCC1=C(C)CC[CH:1]=C1[SH:2] ([1,3] hydrogen shift): broken C1–H3; formed S2–H3; activation energy 58.9 ± 0.7 kcal/mol   ΔE 8.1 ± 0.7 kcal/mol

CCC1=C(C)C[CH2:1][CH2:2][C:3]1=S → CC/C(=C(\C)C[CH:1]=[CH2:2])[CH:3]=S (rearrangement): broken C1–H4, C2–C3; formed C3–H4; activation energy 71.4 ± 0.7 kcal/mol   ΔE 27.5 ± 0.7 kcal/mol

C[C:3]1=[C:2](C[CH3:1])C(=S)CCC1 → C[CH:3]1CCCC(=S)[C:2]12C[CH2:1]2 (rearrangement): broken C1–H4; formed C1–C2, C3–H4; activation energy 72.1 ± 2.1 kcal/mol   ΔE 12.6 ± 0.7 kcal/mol

C[O:1][C:2](CS)(C/C=C/O)[NH2:3] → C[OH:1].O/C=C/C[C:2](CS)=[NH:3] (loss of methanol): broken O1–C2, N3–H4; formed O1–H4; activation energy 53.5 ± 0.7 kcal/mol   ΔE 13.1 ± 0.7 kcal/mol

CO[C:1](CS)([NH2:2])[CH2:3]/C=[CH:4]/O → CO[C:1](CS)=[NH:2].O[CH2:4]C=[CH2:3] (fragmentation): broken C1–C3, N2–H5; formed C4–H5; activation energy 55.6 ± 0.7 kcal/mol   ΔE 12.7 ± 0.7 kcal/mol

COC(N)(CS)C/[CH:1]=C/[OH:2] → COC(N)(CS)C[CH2:1]C=[O:2] ([1,3] hydrogen shift): broken O2–H3; formed C1–H3; activation energy 60.9 ± 0.7 kcal/mol   ΔE -8.6 ± 0.7 kcal/mol

CO[C:1](N)(C/C=C/O)[CH2:2][SH:3] → CO[CH:1](N)C/C=C/O.[CH2:2]=[S:3] (fragmentation): broken C1–C2, S3–H4; formed C1–H4; activation energy 78.0 ± 0.7 kcal/mol   ΔE 28.0 ± 0.7 kcal/mol

COC(N)(CS)C/[CH:1]=[CH:2]/[OH:3] → COC(N)(CS)C[C:1]#[CH:2].[OH2:3] (loss of water): broken C1–H4, C2–O3; formed O3–H4; activation energy 83.6 ± 0.7 kcal/mol   ΔE 26.0 ± 0.7 kcal/mol

CO[C:1](C/C=C/O)([NH2:2])[CH2:3]S → CO[C:1](C/C=C/O)=[NH:2].S[CH3:3] (loss of methanethiol): broken C1–C3, N2–H4; formed C3–H4; activation energy 86.1 ± 0.8 kcal/mol   ΔE 7.0 ± 0.7 kcal/mol